Isomers, calculated energies in kcal/mol (electronic energies, gas phase; best shapes found; ±0.6 kcal/mol)

| isomer | energy |
|---|---|
| C/C=C(\Cl)CC(C)=O | 0 |
| C/C=C(\Cl)CCC=O | 5 |
| C/C=C(Cl)/C=C/CO | 15 |
| C=COC(C)C(=C)Cl | 24 |
| C/C=C(\Cl)CC1CO1 | 28 |